Lowest calculated barriers found (electronic energies, gas phase; products apart; ±0.5 kcal/mol)

From CC/C(=C/O)C(C)(C)OC=O
- CCC(C=O)=C(C)C.O=CO: activation energy 29.6 kcal/mol, reaction energy +3.9 kcal/mol
- C/C=C1/[C@H](O)[C@@H](O)OC1(C)C: activation energy 65.7 kcal/mol, reaction energy +3.5 kcal/mol
- C.CC/C(C=O)=C(\C)OC=O: activation energy 71.7 kcal/mol, reaction energy +10.4 kcal/mol
- C[C@H]1/C(=C/O)C(C)(C)O[C@H]1O: activation energy 84.8 kcal/mol, reaction energy +0.7 kcal/mol
- CC[C@H]1[C@@H](O)C(=O)OC1(C)C: activation energy 101.3 kcal/mol, reaction energy -21.4 kcal/mol